Calculated barriers (electronic energies, gas phase; relative to separate molecules; closed-shell steps only; ±0.6 kcal/mol)

C=COC.NC(=O)CF

| product | barrier (kcal/mol) | kind |
|---|---|---|
| COC(C)NC(=O)CF | 52 | addition |
| COCCNC(=O)CF | 75 | addition |
| COC(N)(CF)CC=O | 85 |  |

C/C(O)=C/P(C)(=O)F

| product | barrier (kcal/mol) | kind |
|---|---|---|
| C.CC(=O)/C=[P+](\[O-])F | 74 | loss of methane |
| C.CP(=O)(F)C=C=O | 99 | loss of methane |
| C/C(O)=C/OP(C)F | 99 | [1,2] shift of a group |